Calculated relative energies of isomers, kcal/mol (gas phase, electronic energies; best shapes found; ±0.6 kcal/mol)

CN1CC[C@](N)(O)[C@H](Cl)C1 < CN(CCCl)CCC(N)=O < CN(CCCl)CCC(=N)O < C=C[C@](N)(O)[C@H](Cl)CNC
0.0, 0.7, 15.3, 23.5

---

C=C1OC[C@H](C)[C@@H]1CCC < C=C(OC)/C(=C\C)CCC < C=C/C(CCC)=C(\C)OC < CCCC1=C(OC)CC1C
0.0, 17.5, 19.5, 24.0

---

CC(=O)NC(C)C(=O)O < C[C@H]1N[C@](C)(O)OC1=O < C/C(O)=N\C(C)C(=O)O < CC1=NC(C)C(O)(O)O1 < CC(=O)NC(C)=C(O)O < CC(=O)N1C(C)C1(O)O
0.0, 12.2, 15.1, 18.7, 19.7, 42.9

---

OC1=PCCB1 < [O+]#C[BH-]1CCP1 < O=C1BCCP1 < BCCP=C=O < BC1CPC1=O
0.0, 0.9, 10.4, 18.6, 22.0

---

CCC(CO)C(=O)CCO < CC[C@H](CO)[C@]1(O)CCO1 < CC[C@H]1CO[C@@]1(O)CCO < CCC(CO)/C(O)=C\CO < CC[C@H](CO)[C@@]1(O)CCO1
0.0, 12.5, 14.2, 14.4, 16.1

---

C[C@H]1C[C@@H](C(F)(F)F)C(=O)O1 < C[C@H]1C[C@H](C(F)(F)F)C(=O)O1 < O=C1OCCCC1C(F)(F)F < C=CCC(C(=O)O)C(F)(F)F < OC1(O)CC=CC1C(F)(F)F < C=CCO/C(O)=C\C(F)(F)F
0.0, 0.1, 7.2, 11.9, 16.4, 49.0